Computed activation energies (electronic energies, gas phase; relative to separate molecules; closed-shell steps only; machine-learned potential, ±0.9 kcal/mol)

CC1NOC1=N.O=C=C=CN1NO1
  CC1NO/C1=N/C(O)=C=CN1NO1   Ea = 29 kcal/mol
  C[C@H]1NO[C@]1(N)C(=O)C#CN1NO1   Ea = 38 kcal/mol
  CC1=C(NC(=C=O)CN2NO2)ON1   Ea = 39 kcal/mol


C=C1CN(O)N1.[BH2-]1C2CC[NH+]12
  ON1CC(C[N+]23[BH2-]C2CC3)N1   Ea = 85 kcal/mol